[R]CSC: computed barriers for 8 substituents R (gas phase, electronic energies; products apart; closed-shell steps only; lowest routes found; machine-learned potential)

R = acetamido: CSCNC(C)=O → C=S.CNC(C)=O

R,barrier / kcal/mol,reaction energy / kcal/mol
acetamido,68 ± 1,+28 ± 1
hydroxy,69 ± 1,+30 ± 1
amino,61 ± 1,+29 ± 1
2-thienyl,66 ± 2,+26 ± 1
methoxy,68 ± 1,+29 ± 1
dimethylamino,54 ± 1,+25 ± 1
4-methoxyphenyl,68 ± 2,+26 ± 1
fluoro,76 ± 1,+28 ± 1